[R]CBr with hydroxide (substitution at carbon): computed barriers against R (gas phase, no zero-point energy; relative to the pair in contact; products in contact; lowest routes found; from a machine-learned potential, ±0.5 kcal/mol)

R = tert-butyl: CC(C)(C)CBr.[OH-] → CC(C)(C)CO.[Br-]

| R | barrier (kcal/mol) | reaction energy (kcal/mol) |
|---|---|---|
| tert-butyl | 10.5 | -45.7 |
| methylsulfinyl | 12.6 | -49.8 |
| cyclobutyl | 3.1 | -48.2 |
| methyl | 2.5 | -45.6 |
| oxiranyl | 5.2 | -47.5 |
| allyl | 3.9 | -54.9 |
| propargyl | 4.7 | -47.6 |